Isomers, calculated energies in kcal/mol (gas phase, electronic energies; best shapes found; from a machine-learned potential)

O=C1CCOC=N1 < O=C1C2COCN12 < [C-]#[N+]COCC=O < C1N=C2OC2CO1
0.0, 38.4 ± 0.5, 42.2 ± 0.5, 67.5 ± 0.5

CCC/C=C/C=C=N < N=C/C=C\C1CCC1 < N/C=C\[C@H]1[C@@H]2CC[C@H]12
0.0, 0.4 ± 0.6, 11.5 ± 0.6

C=C(CC(C)=O)C(C)Cl < CC(Cl)C1(C)CC(=O)C1 < CC(=O)[C@H]1C[C@@H]1[C@@H](C)Cl < C/C(Cl)=C1\COC(C)C1 < C=C(O)CC(=C)C(C)Cl < CC(Cl)=C1CC(C)(O)C1
0.0, 1.9 ± 0.6, 2.4 ± 0.6, 4.1 ± 0.6, 12.4 ± 0.6, 14.6 ± 0.6

COC(=O)/N=C\C=C\NC(C)=O < COC(/C=C\N=C=O)NC(C)=O < COC(=O)/N=C\C/C=N/C(C)=O
0.0, 8.1 ± 0.8, 13.9 ± 0.8

CC#C/C=C/C=N/O < C=C=C=CC/C=N/O < CC#C/C=C/CN=O < CC#CC=C=CNO
0.0, 17.3 ± 0.6, 20.8 ± 0.6, 32.6 ± 0.6

O=C(Cl)CCC(=O)CCF < OC1(Cl)CC=C(CCF)O1 < OC1(CCF)CC=C(Cl)O1
0.0, 12.6 ± 0.7, 17.0 ± 0.7

CC[C@H]1CON[C@]1(C)N < C=C(CC)C(C)(N)NO < CC[C@]1(C)ON[C@]1(C)N
0.0, 10.6 ± 0.6, 12.6 ± 0.6

CC(=O)O/C=C\C=N < CC1(O)OC=CC1=N < CC(=O)OC1C=CN1 < C=C(O)O/C=C\C=N
0.0, 1.0 ± 0.6, 20.0 ± 0.6, 27.1 ± 0.6

C/C(=C\F)[SiH2]Br < FC/C([SiH3])=C/Br < FC/C=C(\[SiH3])Br < FCC(=[SiH2])CBr
0.0, 40.6 ± 0.4, 40.9 ± 0.4, 56.3 ± 0.4

C1=NSCC1 < [C-]#[N+]SCC < C/C=C\N=S < [C]1CCSN1 < C1=C[N-][SH+]C1
0.0, 23.9 ± 0.4, 31.1 ± 2.0, 35.2 ± 0.3, 41.6 ± 0.3